Computed reactions, easiest found (electronic energies, gas phase; reactants and products apart; closed-shell steps only)

Reactions of CCC/C(N=O)=C(\Cl)CC
→ CCCC1=NO[C@H](C)[C@@H]1Cl: activation energy 244 ± 3 kJ/mol, energy change -100 ± 3 kJ/mol
→ C=C(Cl)/C(CCC)=N\OC: activation energy 268 ± 3 kJ/mol, energy change 6 ± 3 kJ/mol
→ CC=C=C(CCC)N=O.Cl: activation energy 307 ± 3 kJ/mol, energy change 133 ± 3 kJ/mol
→ CCCC1=NOCCC1Cl: activation energy 324 ± 3 kJ/mol, energy change -77 ± 3 kJ/mol
→ CCCC1=NOCC1(C)Cl: activation energy 331 ± 9 kJ/mol, energy change -97 ± 3 kJ/mol


Reactions of NC#CC1CC1.O=CC1C=C1O
→ NC#CC1CC1.O=CC1CC1=O: activation energy 82 ± 4 kJ/mol, energy change -83 ± 4 kJ/mol


Reactions of C=C[C@]1(F)CN[C@@H](S)C1=C
→ C=C[C@]1(F)C[NH2+][C@@H]([S-])C1=C: activation energy 141 ± 3 kJ/mol, energy change 85 ± 3 kJ/mol
→ C=CC1(F)CN=CC1=C.S: activation energy 152 ± 3 kJ/mol, energy change 43 ± 3 kJ/mol
→ C=C[C@@]12CN[C@@H](S)[C@]1(F)C2: activation energy 272 ± 9 kJ/mol, energy change 32 ± 3 kJ/mol
→ C=C=C1CNC(S)C1=C.F: activation energy 275 ± 3 kJ/mol, energy change 96 ± 3 kJ/mol
→ FC12CCCC1=C(S)NC2: activation energy 282 ± 3 kJ/mol, energy change -90 ± 3 kJ/mol
→ C#CC(S)NC/C(F)=C\C: activation energy 308 ± 3 kJ/mol, energy change 137 ± 3 kJ/mol
→ C=C/C(F)=C(/C)C(S)N=C: activation energy 314 ± 9 kJ/mol, energy change 48 ± 3 kJ/mol


Reactions of C[C@]1(CF)CC[C@]1(N)S
→ C[C@]1(CF)CC[C@]1([NH3+])[S-]: activation energy 120 ± 3 kJ/mol, energy change 70 ± 3 kJ/mol
→ CC1(CF)CCC1=N.S: activation energy 181 ± 3 kJ/mol, energy change 63 ± 3 kJ/mol
→ CCC(C)(CF)C(N)=S: activation energy 254 ± 3 kJ/mol, energy change -91 ± 3 kJ/mol
→ CC(CF)CCC(N)=S: activation energy 259 ± 3 kJ/mol, energy change -90 ± 3 kJ/mol
→ C=C(C)CF.C=C(N)S: activation energy 329 ± 9 kJ/mol, energy change 79 ± 3 kJ/mol
→ CC(CF)CCC(=N)S: activation energy 369 ± 3 kJ/mol, energy change -45 ± 3 kJ/mol